Calculated reactions (electronic energies, gas phase; relative to separate molecules; closed-shell steps only; from a machine-learned potential)

**C#Cc1ccco1.Cl**

| product | barrier (kcal/mol) | kind |
|---|---|---|
| C#CC1(Cl)C=CCO1 | 32.2 ± 0.6 | addition |
| C=C=C1OC=CC1Cl | 34.3 ± 0.6 | addition |
| C=C(Cl)c1ccco1 | 34.5 ± 0.6 | addition |
| C#C[C@@H]1C=C[C@@H](Cl)O1 | 35.0 ± 0.6 | addition |
| C#CC1(Cl)CC=CO1 | 40.4 ± 0.6 | addition |
| ClC=C=C1CC=CO1 | 40.4 ± 0.6 | addition |
| Cl/C=C/c1ccco1 | 45.9 ± 0.6 | addition |

**C#COc1ccccc1.Cl**

| product | barrier (kcal/mol) | kind |
|---|---|---|
| C=C(Cl)Oc1ccccc1 | 24.9 ± 0.7 | addition |
| ClC[C]Oc1ccccc1 | 31.8 ± 0.7 | addition |
| C#COC1(Cl)C=CC=CC1 | 46.6 ± 0.7 | addition |
| C#COC1=CC=CC(Cl)C1 | 48.0 ± 0.8 | addition |
| C#COC1=CC=CCC1Cl | 52.5 ± 0.7 | addition |
| C#COC1=CCC(Cl)C=C1 | 53.3 ± 0.8 | addition |
| C#CO[C@@H]1C=CC=C[C@H]1Cl | 59.6 ± 0.7 | addition |

**C#CC#C.Cl**

| product | barrier (kcal/mol) | kind |
|---|---|---|
| C=C=C=CCl | 44.1 ± 0.4 | addition |
| C#CC(=C)Cl | 45.4 ± 0.4 | addition |
| C#C/C=C/Cl | 51.2 ± 0.4 | addition |

**C#CCl.Cl**

| product | barrier (kcal/mol) | kind |
|---|---|---|
| C=C(Cl)Cl | 44.4 ± 0.3 | addition |
| Cl/C=C/Cl | 50.1 ± 0.3 | addition |
| C#C.ClCl | 111.7 ± 2.0 |  |

**C#CS(C)(=O)=O.Cl**

| product | barrier (kcal/mol) | kind |
|---|---|---|
| CS(=O)(O)=C=CCl | 18.5 ± 0.5 | addition |
| C#CCl.CS(=O)O | 43.3 ± 0.6 |  |
| CS(=O)(=O)/C=C/Cl | 46.3 ± 0.5 | addition |
| C=C(Cl)S(C)(=O)=O | 46.3 ± 0.5 | addition |

**C#CC1CC1.Cl**

| product | barrier (kcal/mol) | kind |
|---|---|---|
| C=C(Cl)C1CC1 | 33.4 ± 0.5 | addition |
| Cl/C=C/C1CC1 | 46.2 ± 0.4 | addition |
| C#CC(Cl)CC | 47.2 ± 0.4 |  |
| CCC=C=CCl | 48.0 ± 0.4 |  |
| C#CC(C)CCl | 54.9 ± 0.4 |  |

**C#CC1CO1.C#N**

| product | barrier (kcal/mol) | kind |
|---|---|---|
| N=CC=C=C1CO1 | 35.9 ± 0.5 | addition |
| C=NC=C=C1CO1 | 46.2 ± 0.5 | addition |
| C1=CCOC=NC=1 | 46.3 ± 0.5 |  |
| C#CC1CN=CO1 | 62.6 ± 2.1 |  |
| C1=NC2=CC2CO1 | 63.0 ± 0.5 |  |
| C1=NC=C1C1CO1 | 73.3 ± 0.5 | [2+2] cycloaddition |

**C#C[Si](C)(C)C.C#N**

| product | barrier (kcal/mol) | kind |
|---|---|---|
| C[Si]1(C)C/C1=C\C=N | 58.9 ± 0.6 |  |
| C#C/C=N\[Si](C)(C)C | 63.7 ± 0.6 |  |
| [C-]#[N+]C(=C)[Si](C)(C)C | 66.4 ± 0.6 | addition |
| C=C(C#N)[Si](C)(C)C | 69.4 ± 0.6 | addition |
| C[Si](C)(C)/C=C/C#N | 70.4 ± 0.6 | addition |
| CC1=CC=N[Si]1(C)C | 77.0 ± 0.6 |  |
| C#C[Si](C)(C)CC=N | 90.8 ± 0.7 | addition |